Calculated relative energies of isomers, kcal/mol (electronic energies, gas phase; best shapes found; ±0.7 kcal/mol)

isomer,energy
NC(=S)/C(Cl)=C\C=C(/N)O,0.0
N=C(S)/C(Cl)=C\C=C(/N)O,13.9
NC(O)=C=C/C(Cl)=C(/N)S,34.5
NC(O)=C=C/C(Cl)=C(/[NH3+])[S-],53.1
NC([O-])=C=CC(Cl)C(=[NH2+])S,64.0

isomer,energy
CCC(Br)OC(O)O,0.0
CC(CBr)OC(O)O,1.9
CC(Br)COC(O)O,2.7